Isomers, calculated energies in kcal/mol (gas phase, no zero-point energy; best shapes found; machine-learned potential, ±0.4 kcal/mol)

isomer,energy
C=C1OC(CC)=CC1=O,0.0
C=C1C(=O)[C@H]2O[C@@]12CC,44.8
C=C1[C]OC(CC)C1=O,53.1

isomer,energy
C[C@@]1(O)C[O+]2C[C@@H]21,0.0
C[C@]1([C@H]2CO2)C[OH+]1,2.8
C[C@]1([C@H]2C[OH+]2)CO1,4.8
C[C@]1(CO)[C@H]2C[O+]21,9.0

isomer,energy
C=CC(=O)SC,0.0
C=C(C=O)SC,9.4
CS[C@]12C[C@H]1O2,65.9

isomer,energy
C=C/C(C)=C/C(O)F,0.0
C/C=C(C)\C=C(\O)F,0.7
CC1=CC[C@H]1[C@@H](O)F,5.2